Computed reactions, easiest found (gas phase, no zero-point energy; reactants and products apart; closed-shell steps only)

C/C=N\C(=O)C(C)CC
- C=C/N=C(\O)C(C)CC: Ea = 32.7 ± 0.6 kcal/mol; ΔE = 7.2 ± 0.6 kcal/mol  ([1,5] hydrogen shift)
- C=CCC.CCN=C=O: Ea = 54.6 ± 0.6 kcal/mol; ΔE = 15.3 ± 0.6 kcal/mol
- C=CN=C=O.CCCC: Ea = 78.5 ± 0.6 kcal/mol; ΔE = 14.0 ± 0.6 kcal/mol
- CC#N.CCC(C)C=O: Ea = 101.5 ± 2.1 kcal/mol; ΔE = 10.6 ± 0.6 kcal/mol

* * *

COC1PC(C)=NS1
- COC1P=C(C)N=[SH]1: Ea = 41.0 ± 0.6 kcal/mol; ΔE = 32.5 ± 0.6 kcal/mol  ([1,4] hydrogen shift)
- CO.Cc1nscp1: Ea = 41.3 ± 0.6 kcal/mol; ΔE = -8.4 ± 0.6 kcal/mol  (loss of methanol)
- C=C1NSC(OC)P1: Ea = 73.1 ± 0.6 kcal/mol; ΔE = 14.9 ± 0.6 kcal/mol  ([1,3] hydrogen shift)

* * *

CO/C(C(C)=O)=C(\N)NN
- COC(/C(N)=N/N)=C(\C)O: Ea = 4.5 ± 0.7 kcal/mol; ΔE = -0.9 ± 0.7 kcal/mol  ([1,5] hydrogen shift)
- COC(=C=NN)C(C)=O.N: Ea = 82.3 ± 0.7 kcal/mol; ΔE = 37.6 ± 0.7 kcal/mol  (loss of ammonia)
- C=O.CC(O)=C=C(N)NN: Ea = 85.8 ± 2.1 kcal/mol; ΔE = 46.5 ± 0.7 kcal/mol  (loss of formaldehyde)

* * *

CC1=CCC(=O)C1(Br)CCl
- Br.CC1=C(CCl)C(=O)C=C1: Ea = 39.2 ± 0.7 kcal/mol; ΔE = 22.1 ± 0.7 kcal/mol  (loss of hydrogen bromide)
- CC(/C=C\C=O)=C(\Br)CCl: Ea = 69.7 ± 0.7 kcal/mol; ΔE = 26.5 ± 0.7 kcal/mol
- CC(/C=C\C=O)=C(/Br)CCl: Ea = 71.7 ± 2.1 kcal/mol; ΔE = 28.0 ± 0.7 kcal/mol
- C[C@@]12C=CC(=O)[C@]1(Br)C2.Cl: Ea = 74.6 ± 0.7 kcal/mol; ΔE = 26.7 ± 0.7 kcal/mol  (loss of hydrogen chloride)
- CC1=C(Br)C(=O)C=C1.CCl: Ea = 78.6 ± 2.1 kcal/mol; ΔE = 29.2 ± 0.7 kcal/mol  (loss of chloromethane)
- CC1=CC=C(O)C1(Br)CCl: Ea = 80.4 ± 0.7 kcal/mol; ΔE = 12.2 ± 0.7 kcal/mol  ([1,3] hydrogen shift)
- CC(=C/CC=O)/C(Br)=C/Cl: Ea = 87.5 ± 0.7 kcal/mol; ΔE = 28.2 ± 0.7 kcal/mol
- C=C1[C@@H]2C[C@]2(O)[C@@]1(Br)CCl: Ea = 93.3 ± 0.7 kcal/mol; ΔE = 44.7 ± 0.7 kcal/mol

* * *

C=C/C=C(/F)Br.CC=C=NC=N
- C=C/C(C(=CC)N=CN)=C(/F)Br: Ea = 30.9 ± 0.8 kcal/mol; ΔE = -36.7 ± 0.8 kcal/mol  (addition)
- C[C@@H]1CC=C[C@@](F)(Br)/C1=N/C=N: Ea = 34.8 ± 0.9 kcal/mol; ΔE = -51.6 ± 0.8 kcal/mol  ([4+2] cycloaddition)
- C/C=C(\N=C=N)C(C)/C=C(/F)Br: Ea = 35.2 ± 0.8 kcal/mol; ΔE = -39.3 ± 0.8 kcal/mol  (addition)

* * *

CNC1=C(F)C[SiH2]C1
- C=N.FC1=CC[SiH2]C1: Ea = 86.6 ± 2.1 kcal/mol; ΔE = 21.2 ± 0.6 kcal/mol
- CNC1=C=C[SiH2]C1.F: Ea = 87.8 ± 0.6 kcal/mol; ΔE = 52.6 ± 0.6 kcal/mol  (loss of hydrogen fluoride)

* * *

CC(C)=C(N)N(C)C
- CC(C)=C([NH-])[NH+](C)C: Ea = 44.4 ± 0.6 kcal/mol; ΔE = 34.7 ± 0.6 kcal/mol  ([1,3] hydrogen shift)
- [CH2-]/[N+](C)=C(/N)C(C)C: Ea = 48.4 ± 0.6 kcal/mol; ΔE = 29.5 ± 0.6 kcal/mol  ([1,4] hydrogen shift)
- C=C(C)C(=N)N(C)C.[H][H]: Ea = 63.5 ± 0.6 kcal/mol; ΔE = 21.6 ± 0.6 kcal/mol  (loss of hydrogen)
- C/N=C(\N)C(C)(C)C: Ea = 78.8 ± 0.6 kcal/mol; ΔE = -20.6 ± 0.6 kcal/mol  ([1,3] shift of a group)

* * *

CCS/C(=C/N)C(=C=O)CO
- CCS/C(C=N)=C(/C=O)CO: Ea = 43.6 ± 0.8 kcal/mol; ΔE = 1.0 ± 0.8 kcal/mol  ([1,5] hydrogen shift)
- C=C.NCC(=S)C(=C=O)CO: Ea = 50.4 ± 0.8 kcal/mol; ΔE = 21.6 ± 0.8 kcal/mol  (loss of ethylene)
- CCS/C(C=N)=C(\C=O)CO: Ea = 67.9 ± 0.8 kcal/mol; ΔE = 1.6 ± 0.8 kcal/mol  ([1,5] hydrogen shift)

* * *

C=C(C)[C@@H](C)O[C@H](C)CC
- CC=C(C)C.CCC(C)=O: Ea = 46.1 ± 0.4 kcal/mol; ΔE = 0.2 ± 0.4 kcal/mol
- C=C(C)C(C)=O.CCCC: Ea = 91.2 ± 2.0 kcal/mol; ΔE = 0.6 ± 0.4 kcal/mol
- C=CC.C=COC(C)CC: Ea = 112.6 ± 0.4 kcal/mol; ΔE = 24.7 ± 0.4 kcal/mol  (loss of propene)
- C#CC.CCOC(C)CC: Ea = 113.1 ± 0.4 kcal/mol; ΔE = 37.9 ± 0.4 kcal/mol

* * *

ClC1(Cl)O[C@@H]2OC[C@@H]21
- C1=COC1.O=C(Cl)Cl: Ea = 29.9 ± 0.6 kcal/mol; ΔE = 10.7 ± 0.6 kcal/mol  (retro-[2+2] cycloaddition)
- C=CC(Cl)(Cl)OC=O: Ea = 42.8 ± 0.6 kcal/mol; ΔE = -25.0 ± 0.6 kcal/mol
- C=O.ClC1(Cl)C=CO1: Ea = 67.3 ± 0.6 kcal/mol; ΔE = 26.4 ± 0.6 kcal/mol  (retro-[2+2] cycloaddition)

* * *

C=C1C=C=CC(C)=CC1
- C=C1C=C2C=C(C)C2C1: Ea = 32.1 ± 0.4 kcal/mol; ΔE = -2.4 ± 0.4 kcal/mol  (ring closure (ring of 4))

* * *

C[C@@]12CCO[C@@H](CC1)O2
- CC1(CCO)CC=CO1: Ea = 66.8 ± 0.4 kcal/mol; ΔE = 15.2 ± 0.4 kcal/mol
- C=C.CC(=O)CCC=O: Ea = 74.3 ± 0.4 kcal/mol; ΔE = 27.9 ± 0.4 kcal/mol  (loss of ethylene)
- C=C1CCOC(O)CC1: Ea = 75.5 ± 0.4 kcal/mol; ΔE = 12.7 ± 0.4 kcal/mol
- CC1=CCOC(O)CC1: Ea = 76.1 ± 0.4 kcal/mol; ΔE = 11.9 ± 0.4 kcal/mol
- CC1=CCC(O)OCC1: Ea = 83.6 ± 0.4 kcal/mol; ΔE = 12.8 ± 0.4 kcal/mol
- C=C[C@]1(C)CC[C@H](O)O1: Ea = 83.8 ± 0.4 kcal/mol; ΔE = 10.2 ± 0.4 kcal/mol
- CC1(CC=O)CCCO1: Ea = 88.2 ± 2.0 kcal/mol; ΔE = 8.3 ± 0.4 kcal/mol